[4+2] cycloaddition: 12 computed examples (gas phase, no zero-point energy; relative to separate molecules)

(barrier, reaction energy; kcal/mol)
C#CC(S)Cl.[C-]#[N+]/C=C/O>>O[C@@H]1C=N[C]C([C@H](S)Cl)=C1  27.4 ± 0.7  -10.5 ± 0.7
C1=NOC1.C=C=CC#CO>>C=C1C=C=C(O)C2CON12  20.0 ± 0.7  -34.5 ± 0.7
C=COC=C.Oc1ccoc1>>C=CO[C@@H]1C[C@@H]2C=C(O)[C@H]1O2  19.9 ± 0.4  -18.5 ± 0.5
FC1=C(S)CC1.OC#CC(F)=S>>OC1=C=C(F)S[C@@]2(F)CC[C@@]12S  18.9 ± 0.8  -34.8 ± 0.8
C#CCC(=O)S.C=CC(=N)C=C>>C=CC1=CCC(CC(=O)S)=CN1  29.8 ± 0.8  -60.0 ± 0.8
C=C(F)CCN.C=C=c1ocnc1=C>>C=C=C1O[C@@H]2C[C@@](F)(CCN)CC1=N2  47.0 ± 1.0  13.5 ± 1.0
CC(=O)NN1C=NO1.SC=C=C=CS>>CC(=O)NN1ON2[C@@H](S)C#C[C@@H](S)[C@@H]12  34.2 ± 1.0  10.4 ± 1.0
C=C(F)CCN.C=C=c1ocnc1=C>>C=C=C1O[C@@H]2C[C@](F)(CCN)CC1=N2  43.7 ± 1.0  15.3 ± 1.0
C=C/C=C/[SiH3].FCC1C=CC1>>FC[C@@H]1C[C@H]2[C@@H]1CC=C[C@@H]2[SiH3]  22.6 ± 0.8  -44.4 ± 0.8
C=C/C=C/[SiH3].FCC1C=CC1>>FC[C@@H]1C[C@@H]2CC=C[C@@H]([SiH3])[C@H]12  22.4 ± 0.8  -45.7 ± 0.8
C=C1C=CNO1.N#C[S+]1[BH2-]C1>>[BH2-]1C[S+]1C1=NC2C=C(C1)ON2  31.4 ± 0.8  18.4 ± 0.8
C=C(F)CCN.C=C=c1ocnc1=C>>C=C1c2ocnc2CCC1(F)CCN  18.6 ± 1.0  -72.3 ± 1.0